Calculated relative energies of isomers, eV (gas phase, no zero-point energy; best shapes found; ±0.02 eV)

CC(=O)C1=CCCC1CO  0.00
O[C@@H]1COC[C@@H]2CCC=C21  0.44
OC[C@@H]1CC[C@H]2OCC=C12  0.84
OC[C@@H]1CCC=C1[C@H]1CO1  1.39

C=C1SC(C)CP1Br  0.00
CC1CP=C(CBr)S1  0.75
C/C=C/P(Br)C(C)=S  0.78
C=CCP(Br)C(C)=S  0.85
C=C(S)P(Br)/C=C/C  0.91
C=C(S)P(Br)/C=C\C  0.98
C=CCP(Br)C(=C)S  1.02

C/C(=C\N)C(=O)CF  0.00
CC(=C\N)/C(O)=C\F  0.73
CC(C=N)/C(O)=C\F  0.78
CC1=C(O)[C@@H](F)[C@H]1N  0.82

COC1CCC=C1C(F)F  0.00
CO[C@@H]1CC[C@@H](F)/C1=C/F  0.37
C=CC(C(=C)OC)C(F)F  0.60
CO[C@@]12CC[C@@H]1[C@@H]2C(F)F  1.30

C=CC(=O)/C(F)=N/C  0.00
C/N=C(\F)CC=C=O  0.04
CN/C(F)=C\C=C=O  0.41
CNC1(F)C=CC1=O  0.48

CC(C)[C@@H]1CCC[C@@H]1CC=O  0.00
CC(C)C1CCC=C1CCO  0.30
C=C/C(CCO)=C(\C)C(C)C  1.01